Isomers by computed energy, kcal/mol (gas phase, electronic energies; best shapes found)

N=CSS < S=CNS < S/C=N/S < SC1NS1
0.0, 8.0 ± 0.3, 15.1 ± 0.3, 24.7 ± 0.3

C=C1CNCC(Cl)C1 < C=C(C)CC(Cl)C=N < C[C@]12C[C@H](Cl)CN1C2 < C[C@]12CN[C@H]1[C@@H](Cl)C2
0.0, 10.2 ± 0.6, 13.2 ± 0.6, 26.7 ± 0.6